Lowest calculated barriers found (gas phase, no zero-point energy; products apart; machine-learned potential)

O1[C@H]2SS[C@@H]12

| product | reaction energy (kJ/mol) | barrier (kJ/mol) | kind |
|---|---|---|---|
| O=CC=S=S | -77 ± 1 | 83 ± 2 |  |
| S=COC=S | -67 ± 2 | 179 ± 9 |  |

---

CC1=C/C(=C(/O)S)N=CC1

| product | reaction energy (kJ/mol) | barrier (kJ/mol) | kind |
|---|---|---|---|
| CC1=CC(=C=S)N=CC1.O | 102 ± 3 | 184 ± 3 | loss of water |
| CC1=CC(=C=O)N=CC1.S | 102 ± 3 | 246 ± 3 | loss of hydrogen sulfide |
| CC1C=C(C(O)=S)N=CC1 | -15 ± 3 | 250 ± 3 | [1,5] hydrogen shift |